Loss of ethane, calculated barrier and reaction energy (gas phase, electronic energies; products apart; closed-shell steps only; ±0.03 eV)

barrier, reaction energy in eV
CCB(C)[C@H](O)S[C@@H](C)F → CB1O[C@@H]1S[C@@H](C)F.CC: 2.04, 0.16
CC[C@H](CN)[C@H](S)CC → CC.CCC(C=S)CN: 3.55, 0.90
C=C(P)CC(=O)CC → C=C1CC(=O)P1.CC: 3.73, 0.93
C=C(C)C(=C)C(O)CC → C=C(C)C(=C)C=O.CC: 3.80, 0.48